Ring opening: 15 computed examples (electronic energies, gas phase; closed-shell steps only)

barrier, reaction energy in kJ/mol
- NCC1C=C(F)C1=S → NC/C=C/C(F)=C=S: 130 ± 2, 33 ± 2
- OCN1POCN=C1F → C=[N+]=C(F)N(CO)P[O-]: 214 ± 3, 126 ± 3
- C[C@H]1NC=C2OC[C@H]21 → C/C=[NH+]\[CH-]C1=CCO1: 213 ± 3, 68 ± 3
- O=C=NC1=C=C2CC2=C1 → C=C1C#CC(N=C=O)=C1: 49 ± 3, -118 ± 3
- COC1(Cl)C=C(C)NC1 → C=[NH+][C-](C)/C=C(\Cl)OC: 325 ± 9, 183 ± 3
- CC(C)C1=COC1(CO)CF → CC(C)/C(C=O)=C(/CO)CF: 134 ± 3, -68 ± 3
- CNC1=CCSN=C1Br → C=C/C(NC)=C(/Br)N=S: 162 ± 9, 98 ± 9
- C=CC1=C(N)C(F)(ON)O1 → C=CC(=O)/C(N)=C(\F)ON: 101 ± 3, -58 ± 3
- OCCC1=C[C@H]2C[C@@H]12 → OCCC1=CCC=C1: 123 ± 9, -191 ± 1
- CC1=NNC(C#N)O1 → C/C([O-])=N/[NH+]=C\C#N: 102 ± 2, 15 ± 2
- COC12CC1=C(C)C(C)=C2C → C=C1C(C)=C(C)C(C)=C1OC: 13 ± 2, -188 ± 2
- CCOC1=CON1C → CCO/C(C=O)=N\C: 74 ± 9, -266 ± 2
- CCOC1=CON1C → CCO/C(C=O)=N/C: 94 ± 9, -268 ± 2
- NC1NSC1=C=O → N/C=[NH+]\SC#C[O-]: 126 ± 2, 21 ± 2
- NCC1C=C(F)C1=S → NC/C=C\C(F)=C=S: 142 ± 2, 37 ± 2